Isomers by computed energy, kJ/mol (gas phase, electronic energies; best shapes found; machine-learned potential, ±2 kJ/mol)

C=C=NC(=O)C=C  0
C#C/N=C(\C)C=O  64
C#CN1C(=O)C1C  159

---

CC(C)(C)OC(F)=S  0
CC(C)(O)CC(F)=S  9
CC1(C)CC(F)(S)O1  37